Computed reactions, easiest found (gas phase, electronic energies; reactants and products apart; closed-shell steps only)

Start: C=C/C=C(\C)CC(C)(N)N=C

| product | barrier (eV) | reaction energy (eV) | kind |
|---|---|---|---|
| C=NC(C)(N)CC(=C)/C=C\C | 1.86 ± 0.03 | 0.17 ± 0.03 | [1,5] hydrogen shift |
| C=C/C=C(\C)CC(=C)N=C.N | 3.06 ± 0.03 | 0.75 ± 0.03 | loss of ammonia |
| C=C[C@H]1N[C@@](C)(N=C)C[C@@H]1C | 4.22 ± 0.03 | -0.41 ± 0.03 |  |

Start: NC1CNCC1(O)O

| product | barrier (eV) | reaction energy (eV) | kind |
|---|---|---|---|
| NC1CNCC1=O.O | 1.90 ± 0.02 | 0.46 ± 0.02 | loss of water |
| CNCC(N)C(=O)O | 3.38 ± 0.03 | -0.27 ± 0.02 |  |
| NCCNCC(=O)O | 3.38 ± 0.03 | -0.25 ± 0.02 |  |
| C=NCC(O)(O)CN | 3.38 ± 0.09 | 0.48 ± 0.02 |  |
| N=CCNC[C]O.O | 4.07 ± 0.02 | 3.22 ± 0.02 | loss of water |
| N=C1CNCC1(O)O.[H][H] | 4.47 ± 0.03 | 1.39 ± 0.02 | loss of hydrogen |

Start: C[C@H]1C[C@@]12CNCO2

| product | barrier (eV) | reaction energy (eV) | kind |
|---|---|---|---|
| C=NC[C@]1(O)C[C@@H]1C | 2.59 ± 0.02 | 0.23 ± 0.02 |  |

Start: C#CC1=C(Br)CN(C)PC1=C

| product | barrier (eV) | reaction energy (eV) | kind |
|---|---|---|---|
| C#CC1=C2CP2N(C)CC1Br | 2.00 ± 0.09 | 0.77 ± 0.03 |  |

Start: CNC#CN

| product | barrier (eV) | reaction energy (eV) | kind |
|---|---|---|---|
| C/N=C\[C]N | 2.98 ± 0.02 | 0.41 ± 0.02 | [1,2] hydrogen shift |
| CN[C]C=N | 3.05 ± 0.02 | 0.20 ± 0.02 | [1,2] hydrogen shift |
| CN=C=C=N.[H][H] | 3.98 ± 0.02 | 1.56 ± 0.02 | loss of hydrogen |

Start: CSS

| product | barrier (eV) | reaction energy (eV) | kind |
|---|---|---|---|
| C=S=S.[H][H] | 2.81 ± 0.01 | 1.87 ± 0.01 | loss of hydrogen |
| C=S.S | 3.13 ± 0.01 | 1.23 ± 0.01 | loss of hydrogen sulfide |
| SCS | 3.83 ± 0.09 | 0.27 ± 0.01 |  |

Start: NCCC(=C=CO)O/C=C\O

| product | barrier (eV) | reaction energy (eV) | kind |
|---|---|---|---|
| NCCC#C[C@H](O)[C@@H](O)C=O | 1.56 ± 0.03 | -0.57 ± 0.03 | [3,3] sigmatropic shift |
| NCCC#CC=O.O/C=C\O | 2.14 ± 0.03 | 0.50 ± 0.03 |  |
| NCCC1=C(C=O)C(O)CO1 | 2.70 ± 0.03 | -2.00 ± 0.03 |  |

Start: CCOC(S)(CN)CCF

| product | barrier (eV) | reaction energy (eV) | kind |
|---|---|---|---|
| CCO.NCC(=S)CCF | 1.64 ± 0.03 | 0.64 ± 0.03 | loss of ethanol |
| CCO/C(=C\N)CCF.S | 2.43 ± 0.03 | 0.68 ± 0.03 | loss of hydrogen sulfide |
| C=CC(S)(CN)OCC.F | 2.57 ± 0.03 | 0.63 ± 0.03 | loss of hydrogen fluoride |
| CCOC(=S)CCF.CN | 2.97 ± 0.03 | 0.35 ± 0.03 | loss of methylamine |
| CCF.CCOC(=S)CN | 3.49 ± 0.03 | 0.20 ± 0.03 |  |

Start: NC1=C[C@H]2OC1=C[C@H]2Cl

| product | barrier (eV) | reaction energy (eV) | kind |
|---|---|---|---|
| Nc1ccoc1/C=C/Cl | 0.40 ± 0.03 | -2.97 ± 0.03 | ring opening |
| NC1=CC(Cl)C=C1.[C-]#[O+] | 0.65 ± 0.04 | -2.94 ± 0.03 | loss of carbon monoxide |
| N[C@]12C=C[C@H](Cl)[C@H]1C2=O | 1.19 ± 0.03 | -1.94 ± 0.03 | [3,3] sigmatropic shift |
| N[C@@]12[C]O[C@H]3[C@H](Cl)[C@@H]1[C@H]32 | 1.37 ± 0.03 | 0.18 ± 0.03 |  |
| NC1=C2C=C[C@H](O2)[C@H]1Cl | 1.50 ± 0.09 | -0.35 ± 0.03 | [1,5] shift of a group |

Start: CC/C=C\CO.OC1CBCO1

| product | barrier (eV) | reaction energy (eV) | kind |
|---|---|---|---|
| CC[C@H](CCO)B1CO[C@H](O)C1 | 0.26 ± 0.04 | -1.23 ± 0.04 | addition |

Start: CCC(=N/N)/C(S)=C(/C)Br

| product | barrier (eV) | reaction energy (eV) | kind |
|---|---|---|---|
| CC/C(N=N)=C(\S)C(C)Br | 1.49 ± 0.03 | 0.37 ± 0.03 | [1,5] hydrogen shift |

Start: CC/N=C(/C)O.NOOCC=O

| product | barrier (eV) | reaction energy (eV) | kind |
|---|---|---|---|
| CCN(C(C)=O)C(O)COON | 1.02 ± 0.04 | -1.17 ± 0.04 | addition |
| C/C=N/C(C)(O)OCCOON | 1.67 ± 0.04 | -0.40 ± 0.04 | addition |